Calculated start, saddle point and product (gas phase, no zero-point energy; ±0.015 eV)

C[C@]12OC[C@H]1C(=O)O2 → CC1=CCO1.O=C=O (retro-[2+2] cycloaddition)

Reactant (Å):
C 1.465 1.114 0.509
C 0.483 0.194 -0.124
O -0.164 0.713 -1.264
C -1.430 0.126 -0.871
C -0.801 -0.464 0.404
C -0.069 -1.755 0.109
O -0.262 -2.920 0.217
O 1.048 -1.128 -0.394
H 1.927 0.646 1.375
H 2.238 1.353 -0.221
H 0.968 2.033 0.807
H -1.806 -0.586 -1.604
H -2.164 0.903 -0.678
H -1.268 -0.319 1.369

Transition state (Å), 1.17 eV above it:
C 1.490 1.281 0.155
C 0.221 0.608 -0.118
O -0.453 0.792 -1.211
C -1.551 -0.091 -0.692
C -0.656 -0.348 0.527
C 0.153 -1.767 0.310
O -0.388 -2.729 0.816
O 1.166 -1.578 -0.388
H 2.068 0.688 0.855
H 2.042 1.416 -0.771
H 1.273 2.259 0.590
H -2.442 0.510 -0.561
H -1.693 -0.920 -1.376
H -1.009 -0.227 1.541

Product (Å), at -0.37 eV:
C 1.424 1.127 0.635
C 0.066 0.556 0.548
O -0.547 0.364 -0.689
C -1.706 -0.154 0.059
C -0.927 0.097 1.322
C 0.719 -1.716 -2.057
O -0.289 -2.288 -2.107
O 1.745 -1.177 -2.021
H 1.742 1.178 1.673
H 2.127 0.514 0.072
H 1.436 2.130 0.210
H -2.574 0.474 -0.124
H -1.895 -1.188 -0.220
H -1.098 -0.025 2.375

Bond lengths, start to saddle to product (Å; atoms in order): C2–O8 1.46, 2.40, 3.53; C5–C6 1.51, 1.65, 4.17